Loss of hydrogen fluoride: 15 computed examples (gas phase, electronic energies; products apart, ions in contact; closed-shell steps only; ±0.6 kcal/mol)

(barrier, reaction energy; kcal/mol)
C[C@@H]1C[SiH2]N(C)[C@]1(F)NO → CC1C[SiH2]N(C)/C1=N\O.F: 25.3, 2.6
C/C(=C/O)C(C)(F)Cl → C/C(Cl)=C(/C)C=O.F: 29.5, 5.1
C=C(O)[C@@H]1[C@@H](Cl)NO[C@]1(O)F → C=C(O)[C@H]1C(=O)ON[C@@H]1Cl.F: 35.4, 0.7
CCC(N)(F)C(C)(C)F → CCC(=N)C(C)(C)F.F: 42.1, 15.2
C[C@@]1(Cl)CCC[C@@H]1[C@H](O)F → C[C@@]1(Cl)CCC[C@@H]1C=O.F: 44.5, 12.0
C=C=C(F)NCS → C=C=C=NCS.F: 53.9, 17.1
C=C[C@@H](CC)C[C@@H](F)N=C → C=CC(/C=C/N=C)CC.F: 54.2, 16.8
COC1=C[C@@H](F)C[C@@H]1N → COC1=CC=CC1N.F: 55.0, 15.8
C[C@@]1(F)C(O)=CC[C@H]1O → CC1=C(O)CC=C1O.F: 56.1, 9.0
CCN/C(F)=C(\O)CC → CCN=C=C(O)CC.F: 58.8, 26.0
N=C([O-])CC(F)F → F.N=C([O-])/C=C/F: 60.8, -4.7
C=C(O)OC(C)F → C=COC(=C)O.F: 61.1, 21.8
CC(F)C1CPC1 → CC=C1CPC1.F: 62.6, 15.1
CCC(=C=CF)C(C)C → C#C/C(=C\C)C(C)C.F: 65.6, 6.2
C=CC(F)(Cl)CC → C=C=C(Cl)CC.F: 73.7, 27.3